Computed barriers and reaction energies (gas phase, electronic energies; products apart, ions in contact; machine-learned potential, ±0.6 kcal/mol)

reactant: C[C:1]1([Cl:2])NCCN1C=N
product: C[C:1]1=[N+](C=N)CCN1.[Cl-:2]
bonds: broken C1–Cl2
reaction energy: -2.3 kcal/mol
barrier: 6.1 kcal/mol

reactant: C[C:1]1(Cl)[NH:2]CC[N:3]1C=[NH:4]
product: C/[C:1](Cl)=[N:2]/CC/[N:3]=C\[NH2:4]
bonds: broken C1–N3, N2–H5; formed N4–H5
reaction energy: +10.0 kcal/mol
barrier: 47.9 kcal/mol

reactant: C[C:1]1(Cl)[NH:2]CC[N:3]1C=N
product: C/[C:1](Cl)=[N:2]/CC[NH:3]C=N
bonds: broken C1–N3, N2–H4; formed N3–H4
reaction energy: +8.3 kcal/mol
barrier: 68.6 kcal/mol

reactant: N=C[N:3]1CCN[C:2]1(Cl)[CH3:1]
product: N=C[NH:3]CCN[C:2](Cl)=[CH2:1]
bonds: broken C1–H4, C2–N3; formed N3–H4
reaction energy: +19.8 kcal/mol
barrier: 74.8 kcal/mol

reactant: CC1(Cl)N(C=N)[CH2:2]C[NH:1]1
product: CC1(Cl)N(C=N)[CH-:2]C[NH2+:1]1
bonds: broken C2–H3; formed N1–H3
reaction energy: +80.5 kcal/mol
barrier: 86.2 kcal/mol

reactant: N=CN1CC[NH:3][C:2]1(Cl)[CH3:1]
product: N=CN1CC[N:3]=[C:2]1Cl.[CH4:1]
bonds: broken C1–C2, N3–H4; formed C1–H4
reaction energy: +16.4 kcal/mol
barrier: 102.8 kcal/mol